C[Si](C)(C)CC#N with 9 partners: lowest calculated barriers found (gas phase, electronic energies; reactants and products apart; closed-shell steps only; machine-learned potential)

| partner | products | barrier (eV) | reaction energy (eV) |
|---|---|---|---|
| hydrazoic acid | C[Si](C)(C)CC(=N)N=[N+]=[N-] | 0.93 ± 0.03 | -0.34 ± 0.03 |
| hydrogen bromide | C[Si](C)(C)CC(=N)Br | 1.06 ± 0.02 | -0.18 ± 0.03 |
| phosphaethene | CPN=C=C[Si](C)(C)C | 1.08 ± 0.03 | -0.54 ± 0.03 |
| trimethylamine | CN(C)C.C[Si](C)(C)C=C=N | 1.25 ± 0.03 | 0.97 ± 0.03 |
| ethanol | CC#N.CCO[Si](C)(C)C | 1.72 ± 0.03 | -1.02 ± 0.03 |
| methanol | C.CO[Si](C)(C)CC#N | 1.92 ± 0.03 | -1.15 ± 0.03 |
| 1,3-butadiene | C=C[C@H](C)[C@@H](C#N)[Si](C)(C)C | 2.16 ± 0.09 | -0.83 ± 0.03 |
| phosphine | C[Si](C)(C)CC(=N)P | 2.31 ± 0.03 | -0.13 ± 0.02 |
| 2-methoxybutadiene | C=C=CC/N=C(/C[Si](C)(C)C)OC | 3.64 ± 0.04 | 0.58 ± 0.04 |